[R]C1=CC(=O)NC1=O with acetate (addition): computed barriers for 7 substituents R (electronic energies, gas phase; relative to the pair in contact; lowest routes found; ±1 kcal/mol)

R = benzyl: CC(=O)[O-].O=C1C=C(Cc2ccccc2)C(=O)N1 → CC(=O)OC1C(=O)NC([O-])=C1Cc1ccccc1

barrier, kcal/mol
CC(=O)C1=CC(=O)NC1=O.CC(=O)[O-] → CC(=O)OC1C(=O)NC(=O)/C1=C(\C)[O-]: 5
CC(=O)[O-].O=C1C=C(Cl)C(=O)N1 → CC(=O)OC1C(=O)NC([O-])=C1Cl: 8
CC(=O)[O-].CP(C)C1=CC(=O)NC1=O → CC(=O)OC1C(=O)NC([O-])=C1P(C)C: 10
CC(=O)[O-].O=C1C=C(Cc2ccccc2)C(=O)N1 → CC(=O)OC1C(=O)NC([O-])=C1Cc1ccccc1: 14
CC(=O)[O-].O=C1C=CC(=O)N1 → CC(=O)OC1C=C([O-])NC1=O: 15
CC(=O)[O-].CC(C)C1=CC(=O)NC1=O → CC(=O)OC1C(=O)NC([O-])=C1C(C)C: 21
CC(=O)[O-].COC1=CC(=O)NC1=O → COC1=C([O-])NC(=O)C1OC(C)=O: 24